Computed activation energies (electronic energies, gas phase; relative to separate molecules; ±0.6 kcal/mol)

**NNC1=NC1.OC1=NNC1**

| product | barrier (kcal/mol) |
|---|---|
| NNC1(N2NCC2=O)CN1 | 0.1 |

**CC(C)[C@]1(F)N=N[C@@H]1C**

| product | barrier (kcal/mol) |
|---|---|
| C/C=N/N=C(/F)C(C)C | 30.5 |
| CC1=NN=C1C(C)C.F | 80.2 |